Computed reactions, easiest found (electronic energies, gas phase; reactants and products apart; closed-shell steps only; from a machine-learned potential)

reaction, reaction energy, barrier (kcal/mol)
C[C@@H]1OC[C@@H](Br)[C@]1([SiH3])S -> CC1OCC(Br)=C1[SiH3].S | 17.3 ± 0.7 | 66.9 ± 0.7
C[C@@H]1OC[C@@H](Br)[C@]1([SiH3])S -> C=C[C@@]([SiH3])(S)[C@H](Br)CO | 11.6 ± 0.6 | 68.8 ± 0.6
C[C@@H]1OC[C@@H](Br)[C@]1([SiH3])S -> C[C@@H]1OC[C@@H](Br)C1=S.[SiH4] | 25.9 ± 0.6 | 76.1 ± 0.6
C[C@@H]1OC[C@@H](Br)[C@]1([SiH3])S -> C=COC[C@@H](Br)[C@H]([SiH3])S | 17.7 ± 0.6 | 94.7 ± 0.7
C=C1OCC1(S)C(=N)N -> C[C@@]12OC[C@]1(C(=N)N)S2 | -2.6 ± 0.6 | 39.1 ± 0.6
C=C1OCC1(S)C(=N)N -> N=C(N)C1=C(CS)OC1 | 2.6 ± 0.6 | 62.3 ± 2.1
C=C1OCC1(S)C(=N)N -> C=C(S)C(=N)N.C=C=O | 4.6 ± 0.6 | 63.4 ± 0.7
C=C1OCC1(S)C(=N)N -> C=C(OC)C(=S)C(=N)N | -3.5 ± 0.6 | 70.7 ± 0.6
C=C1OCC1(S)C(=N)N -> C=C=C(S)C(=N)N.C=O | 25.5 ± 0.6 | 73.5 ± 0.7
CNC(C)N(O)C=C(C)C -> CNC(C)/N=C/C(C)(C)O | -39.1 ± 0.7 | 47.1 ± 0.7
CNC(C)N(O)C=C(C)C -> C=CNC.CC(C)/C=N/O | 9.4 ± 0.7 | 49.1 ± 0.8
CNC(C)N(O)C=C(C)C -> CNC(C)N=C=C(C)C.O | -17.0 ± 0.7 | 72.7 ± 0.7
C=C(CCN)C(C)=O -> C/C([O-])=C1\CC[NH2+]C1 | 34.6 ± 0.6 | 35.5 ± 0.6
C=C(CCN)C(C)=O -> C=C1CCNC1(C)O | -1.4 ± 0.6 | 36.3 ± 0.6
C=C(CCN)C(C)=O -> CC(=O)C1CCNC1 | -7.3 ± 0.6 | 54.6 ± 0.6
C=C(CCN)C(C)=O -> C/C(O)=C1/CCNC1 | 1.9 ± 0.6 | 59.4 ± 0.6
C=C(CCN)C(C)=O -> C=CC(=C)C(C)=O.N | 14.7 ± 0.6 | 64.3 ± 0.6
C=C(CCN)C(C)=O -> CC1(O)C/C1=C/CN | 32.3 ± 0.6 | 70.6 ± 0.6
C=C(CN)CS.CCSOC -> CCSOCC(C)(CN)CS | -26.2 ± 0.8 | 63.6 ± 2.2
C=C(CN)CS.CCSOC -> CCSOCCC(CN)CS | -24.9 ± 0.8 | 92.5 ± 0.8
C=CC(C)OCC(=N)Br -> Br.C=CC(C)OCC#N | 5.4 ± 0.7 | 42.0 ± 0.7
C=CC(C)OCC(=N)Br -> C/C=C/C.N=C(Br)C=O | 6.4 ± 0.7 | 43.4 ± 0.6
C=CC(C)OCC(=N)Br -> Br.C=CC(C)OC=C=N | 36.7 ± 0.7 | 48.2 ± 0.7
C=CC(C)OCC(=N)Br -> CC1CCNC(Br)=CO1 | -8.1 ± 0.6 | 51.4 ± 0.7
C=CC(C)OCC(=N)Br -> C=CC=C.N=C(Br)CO | 11.9 ± 0.6 | 65.3 ± 0.7
C=CC(C)OCC(=N)Br -> C=CC(C)O/C=C(/N)Br | 9.1 ± 0.6 | 70.8 ± 0.7
C=CC(C)OCC(=N)Br -> CC1CCN=C(Br)CO1 | -12.3 ± 0.6 | 80.9 ± 0.6
C=CC(C)OCC(=N)Br -> C=CC(C)OC.N#CBr | 21.8 ± 0.6 | 107.8 ± 0.6